Lowest calculated barriers found (electronic energies, gas phase; products apart; ±0.6 kcal/mol)

From CC1CN(C)OC(F)=N1
1. C/C=N/C(=O)F.C=NC; ΔE -13.3 kcal/mol, barrier 25.0 kcal/mol  (retro-[4+2] cycloaddition)
2. CN[C@H]1[C@@H](C)N1C(=O)F; ΔE -25.1 kcal/mol, barrier 50.8 kcal/mol